Calculated relative energies of isomers, kcal/mol (gas phase, electronic energies; best shapes found; from a machine-learned potential, ±0.8 kcal/mol)

isomer,energy
C=C([O-])Cc1ccc(C(F)(F)F)cc1,0.0
C=C(O)[CH-]c1ccc(C(F)(F)F)cc1,8.9
[CH-]=C(O)Cc1ccc(C(F)(F)F)cc1,42.9
C=C1C[C-]2C=CC(C(F)(F)F)(C=C2)O1,77.1

isomer,energy
C=CC(=C=O)CB=O,0.0
B1Cc2ccoc2O1,6.6
C=C=C1CBOC1=O,6.7
C#CC1=C(O)OBC1,24.9